Calculated reactions (electronic energies, gas phase)

product, barrier (kJ/mol)

COc1ccc(/C=C/N=[N+]=[N-])cc1
COc1ccc(C2C=NN=N2)cc1	124 ± 4  (ring closure (ring of 5))
COc1ccc(C2C=N2)cc1.N#N	125 ± 9  (loss of nitrogen)
COc1ccc([C@@H]2[C@H]3N=NN32)cc1	293 ± 4